Computed activation energies (electronic energies, gas phase; closed-shell steps only; from a machine-learned potential)

product, barrier (kJ/mol)

Start: CC(C)CCCl
C=CC(C)C.Cl	252 ± 2
CC(C)C(C)Cl	298 ± 2
CC1(C)CC1.Cl	305 ± 2
C=C.CC(C)Cl	361 ± 2
CC1CCC1.Cl	362 ± 2
C=C(C)C.CCl	391 ± 9
C=CC.CCCl	478 ± 2
CC(C)/C=C\Cl.[H][H]	484 ± 2
Start: C#C/C(C=O)=C(/O)C=O
C#C/C(=C/O)C(=O)C=O	19 ± 2
O=CC1=C=COC=C1O	186 ± 2
O=CC1(O)C2=COC=C21	198 ± 2
C#C/C(=C/O)C(O)=C=O	303 ± 2
C=C=C(C=O)C(=O)C=O	357 ± 2
C#CC(=C=O)/C(O)=C/O	409 ± 2
Start: CC1=COC(CC#N)C1
C[C@@]1(C=O)C[C@@H]1CC#N	246 ± 9
C=C=N.Cc1ccoc1	254 ± 3
CC(C=O)C/C=C/C#N	272 ± 3
C/C(C=O)=C/CCC#N	295 ± 3
C[C@@]12CO[C@@H](C1)[C@H]2C#N	302 ± 9
CC1=C[OH+]C(CC#N)[CH-]1	354 ± 3
Start: C[C@@H]1CON[C@@H](C)C1
CC(=N)CC(C)CO	244 ± 9
C[C@H](N)C[C@H](C)C=O	252 ± 9
C=CC.C=O.CC=N	342 ± 9
Start: CC(=O)NCCOS(=O)(=O)O
CC(=O)NCC[OH+]S(=O)(=O)[O-]	158 ± 3
C.O=C=NCCOS(=O)(=O)O	368 ± 3
Start: C#CCC[N+](=O)[O-]
C#CC=C.O=NO	204 ± 2
C=C=CO[N+](=C)[O-]	223 ± 2
C#CCCON=O	276 ± 2
C#CC/C=[N+](\[O-])O	276 ± 2
C#CC/C=[N+](/[O-])O	293 ± 2
Start: C=C1C(=O)CCOC1=O
O=C1CCOC2=C1CO2	220 ± 2
O=C1OCCC2=C1CO2	224 ± 2
C=C1C(=O)OCC=C1O	290 ± 2
CC(=C=O)C(=O)CC=O	307 ± 2
C=C(C=O)C(=O)CC=O	310 ± 2
C=CC(=O)C(=C)C(=O)O	315 ± 2
Start: [BH3-]C(C=O)C=[N+](C)C
BC(C=O)CN(C)C	23 ± 2
BC(CC=O)N(C)C	84 ± 2
CN(C)[C@@H]1[BH2-][C@H]1C=[OH+]	137 ± 2